Calculated reactions (electronic energies, gas phase; products apart; closed-shell steps only)

C[C@@H:3]([C@@H:2](Br)C(SN)=[CH2:1])[OH:4] → C[CH:3]=[O:4].NS/C([CH3:1])=[CH:2]/Br (loss of acetaldehyde): broken C2–C3, O4–H5; formed C1–H5; Ea = 43.9 ± 0.6 kcal/mol; ΔE = 14.7 ± 0.6 kcal/mol

C=C(SN)[C@H:1]([Br:2])[C@H:3](C)O → C=C(SN)/[CH:1]=[C:3](\C)O.[BrH:2] (loss of hydrogen bromide): broken C1–Br2, C3–H4; formed Br2–H4; Ea = 52.8 ± 2.1 kcal/mol; ΔE = 14.1 ± 0.6 kcal/mol

C=C(SN)[C@H:1](Br)[C@H:2](C)[OH:3] → C=C(SN)/[C:1](Br)=[CH:2]\C.[OH2:3] (loss of water): broken C1–H4, C2–O3; formed O3–H4; Ea = 70.5 ± 0.6 kcal/mol; ΔE = 13.5 ± 0.6 kcal/mol

C=C(SN)[C@H](Br)[C@H:1]([CH3:2])[OH:3] → C=C(SN)C(Br)[CH:1]=[CH2:2].[OH2:3] (loss of water): broken C1–O3, C2–H4; formed O3–H4; Ea = 74.0 ± 0.6 kcal/mol; ΔE = 16.6 ± 0.6 kcal/mol

C[C@H](O)[C@@H](Br)[C:2](=[CH2:1])[S:3]N → C[C@H](O)[C@@H](Br)[C:2]#[CH:1].N[SH:3] (fragmentation): broken C1–H4, C2–S3; formed S3–H4; Ea = 77.5 ± 0.7 kcal/mol; ΔE = 39.9 ± 0.6 kcal/mol

C=C(SN)[C@H:1](Br)[C@H:2](C)[OH:3] → C=C(SN)[CH2:1]Br.C[CH:2]=[O:3] (loss of acetaldehyde): broken C1–C2, O3–H4; formed C1–H4; Ea = 90.3 ± 0.6 kcal/mol; ΔE = 15.1 ± 0.6 kcal/mol

* * *

C=NC[C:1](C(C)C)([CH3:2])[F:3] → C=NC[C:1](C(C)C)=[CH2:2].[FH:3] (loss of hydrogen fluoride): broken C1–F3, C2–H4; formed F3–H4; Ea = 56.9 ± 0.6 kcal/mol; ΔE = 18.5 ± 0.6 kcal/mol

C=N[CH2:1][C:2](C)(C(C)C)[F:3] → C=N/[CH:1]=[C:2](\C)C(C)C.[FH:3] (loss of hydrogen fluoride): broken C1–H4, C2–F3; formed F3–H4; Ea = 59.7 ± 0.6 kcal/mol; ΔE = 12.1 ± 0.7 kcal/mol

C[C:3](F)([CH2:2]N=[CH2:1])[CH:4](C)C → C[C:3](F)=[C:4](C)C.N([CH3:1])=[CH2:2] (fragmentation): broken C2–C3, C4–H5; formed C1–H5; Ea = 60.1 ± 0.6 kcal/mol; ΔE = 24.6 ± 0.6 kcal/mol

CC(C)[C:3](F)([CH2:2]N=[CH2:1])[CH3:4] → CC(C)[C:3](F)=[CH2:4].N([CH3:1])=[CH2:2] (fragmentation): broken C2–C3, C4–H5; formed C1–H5; Ea = 65.1 ± 0.6 kcal/mol; ΔE = 26.9 ± 0.6 kcal/mol

CC(C)C(F)(C[N:2]=[CH2:1])[CH3:3] → CC(C)C1(F)C[NH:2][CH2:1][CH2:3]1 (rearrangement): broken C3–H4; formed C1–C3, N2–H4; Ea = 71.4 ± 0.7 kcal/mol; ΔE = -11.0 ± 0.6 kcal/mol

CC(C)C(C)(F)C[N:2]=[CH2:1] → CC(C)C(C)(F)C[NH:2][CH:1] ([1,2] hydrogen shift): broken C1–H3; formed N2–H3; Ea = 83.6 ± 0.6 kcal/mol; ΔE = 37.8 ± 0.6 kcal/mol